Calculated reactions, lowest barriers found (gas phase, no zero-point energy; closed-shell steps only; ±0.02 eV)

Reactant: COCC/C([O-])=C\C(=O)CC1CC1
Product: [CH2-]C[C@@H]1CC(=O)[C@@H]1C(=O)CCOC
Barrier: 2.97 eV
Reaction energy: 2.77 eV

Reactant: COCC/C([O-])=C\C(=O)CC1CC1
Product: COCCC(=O)C/C([O-])=C/C1CC1
Barrier: 3.11 eV
Reaction energy: 0.77 eV